Isomers by computed energy, kJ/mol (electronic energies, gas phase; best shapes found; ±2 kJ/mol)

| isomer | energy |
|---|---|
| CC(=N)C1=C(C)B1 | 0 |
| C=C(N)C1=C(C)B1 | 8 |
| C=CC1=[BH-][NH2+]C1=C | 21 |
| C=C1B/C1=C(/C)N | 86 |
| CC1=C2B1C2(C)N | 133 |

| isomer | energy |
|---|---|
| C=[N+](CSC)C(C)=O | 0 |
| C=[S+]CN(C)C(C)=O | 27 |
| C=NC[S+](C)C(C)=O | 49 |

| isomer | energy |
|---|---|
| CC1=C(C#N)OBC1 | 0 |
| CC1=C(C#N)OCB1 | 138 |
| CB=C(C)C(=O)C#N | 212 |
| CC1=[BH-]C=[O+]C1=C=N | 302 |

| isomer | energy |
|---|---|
| O=C1C(=S)CC/C1=C\F | 0 |
| FC1OC2=C1CCC2=S | 146 |
| FC1OC2=C(S)CC=C21 | 161 |
| FC1OC2=C1CC=C2S | 174 |

| isomer | energy |
|---|---|
| CC(=O)ONCS(C)(=O)=O | 0 |
| C=C(O)ONCS(C)(=O)=O | 113 |
| C=S(=O)(O)CNOC(C)=O | 190 |

| isomer | energy |
|---|---|
| CC1=CC=COC1NO | 0 |
| CC1=C(NO)OCC=C1 | 17 |
| CC(/C=C\C=O)=C/NO | 45 |

| isomer | energy |
|---|---|
| C=C(Cl)/C(CON)=C(/C)Br | 0 |
| CC(Cl)=C=C(C)C(Br)ON | 31 |
| C/C(Cl)=C1\[C@@H](ON)[C@@]1(C)Br | 55 |
| C/C(Cl)=C1\[C-](O[NH3+])C1(C)Br | 313 |

| isomer | energy |
|---|---|
| CC[C@@]1(C)S[C@H]1C | 0 |
| CC/C(C)=C(/C)S | 16 |
| C/C=C(\C)C(C)S | 19 |
| C/C=C(\C)CCS | 28 |

| isomer | energy |
|---|---|
| C1C[C@H]2CC[C@@H]1[SiH2]2 | 0 |
| C=C1CCC(C)[SiH2]1 | 32 |
| [SiH3]C1CC=CCC1 | 35 |
| CCC1CCC=[SiH]1 | 123 |

| isomer | energy |
|---|---|
| O=C1C=COCN1 | 0 |
| OC1=NCOC=C1 | 34 |
| OC1=CCOC=N1 | 54 |
| C=N/C(O)=C\C=O | 96 |
| O[C@@]12C[C@@H]1OC=N2 | 115 |